Easiest reactions found, calculated (electronic energies, gas phase; reactants and products apart)

OCC1=C(O)C1.SC1=CS1
→ O=C1C[C@@]1(CO)[C@@]1(S)CS1: barrier 12 ± 1 kcal/mol; ΔE = -79 ± 1 kcal/mol
→ OCC1=C(OC2(S)CS2)C1: barrier 21 ± 1 kcal/mol; ΔE = -43 ± 1 kcal/mol

---

C=CP(Cl)C1CCC=CS1
→ ClP1CC[C@@H]2C=CC[C@H]1S2: barrier 40 ± 1 kcal/mol; ΔE = -20 ± 1 kcal/mol
→ C=CC=S.C=CP(Cl)C=C: barrier 54 ± 1 kcal/mol; ΔE = 44 ± 1 kcal/mol
→ ClP1[C@@H]2C[C@H]3C[C@H](C[C@H]31)S2: barrier 70 ± 1 kcal/mol; ΔE = -32 ± 1 kcal/mol
→ C=CP(Cl)/C=C\CCC=S: barrier 73 ± 1 kcal/mol; ΔE = 22 ± 1 kcal/mol
→ C=CCCC(=S)P(Cl)C=C: barrier 82 ± 2 kcal/mol; ΔE = 20 ± 1 kcal/mol
→ ClP1CC[C@@H]2C=CS[C@H]1C2: barrier 87 ± 1 kcal/mol; ΔE = -24 ± 1 kcal/mol

---

C/C(Cl)=C1\C=CN1
→ CC(Cl)=C=CC=N: barrier 34 ± 1 kcal/mol; ΔE = -5 ± 1 kcal/mol
→ C[C@@]1(Cl)C2=[NH+][CH-][C@@H]21: barrier 48 ± 1 kcal/mol; ΔE = 46 ± 1 kcal/mol
→ C=C=C1C=CN1.Cl: barrier 72 ± 1 kcal/mol; ΔE = 35 ± 1 kcal/mol
→ CC(Cl)C1=CC=N1: barrier 76 ± 1 kcal/mol; ΔE = 26 ± 1 kcal/mol
→ C=C(Cl)C1=CCN1: barrier 80 ± 1 kcal/mol; ΔE = -1 ± 1 kcal/mol
→ Cc1cc[nH]c1Cl: barrier 87 ± 1 kcal/mol; ΔE = -48 ± 1 kcal/mol

---

FC1=C(F)C1.O=CCC#CF
→ O=CC=C=C(F)[C@@]1(F)C[C@@H]1F: barrier 21 ± 1 kcal/mol; ΔE = -75 ± 1 kcal/mol
→ FC#CCCOC1(F)C=C1F: barrier 30 ± 1 kcal/mol; ΔE = -26 ± 1 kcal/mol